Loss of acetaldehyde, calculated (electronic energies, gas phase; products apart; closed-shell steps only; ±3 kJ/mol)

barrier, reaction energy in kJ/mol
- C=C[C@H](N)CC[C@H](C)O → C=CC(N)CC.CC=O: 390, 55
- C[C@H](O)[C@H](O)C#CNN → CC=O.NNC=C=CO: 189, 51
- C[C@H](O)[C@H](O)C#CNN → CC=O.NNC#CCO: 384, 76
- C[C@H](O)[C@@](C)(N)F → CC(N)F.CC=O: 430, 73
- C=C[C@](C=N)(CC)O[C@H](C)O → C=CC(O)(C=N)CC.CC=O: 196, 38
- C#C[C@]1([C@H](C)O)CCNC1 → C#CC1CCNC1.CC=O: 380, 76